Computed activation energies (electronic energies, gas phase)

Reactions of C=C(CC)C(Cl)CCC
* C=C(/C=C/CC)CC.Cl, activation energy 50.8 ± 0.7 kcal/mol  (loss of hydrogen chloride)
* CC[C@H]1C[C@H](C)C[C@@H]1Cl, activation energy 105.6 ± 0.7 kcal/mol


Reactions of COCC(=O)C(=O)CC1CO1
* COCC(=O)C(=O)/C=C/CO, activation energy 53.3 ± 0.5 kcal/mol
* COCC(=O)C(=O)CCC=O, activation energy 61.8 ± 2.1 kcal/mol
* COCC(=O)C(=O)CC(C)=O, activation energy 62.6 ± 2.1 kcal/mol


Reactions of O=C(CCl)C(=O)CC1CO1
* O=C(/C=C\CO)C(=O)CCl, activation energy 54.7 ± 0.7 kcal/mol
* O=C(/C=C/CO)C(=O)CCl, activation energy 54.9 ± 0.7 kcal/mol
* O=CCCC(=O)C(=O)CCl, activation energy 60.5 ± 2.1 kcal/mol
* CC(=O)CC(=O)C(=O)CCl, activation energy 61.5 ± 2.1 kcal/mol
* O=C(CC1CO1)/C(O)=C\Cl, activation energy 72.6 ± 0.7 kcal/mol  ([1,3] hydrogen shift)
* O=C(CCl)/C(O)=C/C1CO1, activation energy 73.6 ± 0.7 kcal/mol  ([1,3] hydrogen shift)


Reactions of CCC#C/C(=N\CC)OC
* C/C=N/C(=C=CCC)OC, activation energy 42.5 ± 0.7 kcal/mol  ([1,5] hydrogen shift)
* C/C=N\C(=C=CCC)OC, activation energy 43.3 ± 0.7 kcal/mol  ([1,5] hydrogen shift)
* C=C.CCC#CC(=N)OC, activation energy 74.7 ± 0.7 kcal/mol  (loss of ethylene)
* CCC1=C=C(OC)NC1C, activation energy 101.0 ± 0.7 kcal/mol


Reactions of CC1=C[C@H](C)CC[Si@@H]1S
* C[C@@H]1CC[Si@@H]2S[C@]2(C)C1, activation energy 53.7 ± 0.6 kcal/mol
* C/C=C\C(C)CC[SiH]=S, activation energy 58.1 ± 2.1 kcal/mol


Reactions of CC(=O)CC(=O)C(=O)C[Si](C)(C)C
* CC1=CC(=O)C(O)(C[Si](C)(C)C)O1, activation energy 41.3 ± 0.9 kcal/mol
* CC(=O)CC(=O)/C(O)=C/[Si](C)(C)C, activation energy 68.0 ± 0.9 kcal/mol  ([1,3] hydrogen shift)
* CC(=O)/C=C(/O)C(=O)C[Si](C)(C)C, activation energy 68.7 ± 0.9 kcal/mol  ([1,3] hydrogen shift)